Computed activation energies (gas phase, electronic energies; relative to separate molecules; ±0.6 kcal/mol)

From BC.C/C=C/NC(C)=O
- CBC(CC)NC(C)=O: Ea = 0 kcal/mol
- B[C@@H](C)[C@@H](C)NC(C)=O: Ea = 17 kcal/mol

From BC.C=C(C)C(N)=O
- CBCC(C)C(N)=O: Ea = -4 kcal/mol
- BCC(C)(C)C(N)=O: Ea = 20 kcal/mol
- CBC/C(C)=C(/N)O: Ea = 40 kcal/mol

From BC.C/C=C\C=O
- CBC(C=O)CC: Ea = -4 kcal/mol
- B[C@@H](C)[C@H](C)C=O: Ea = 23 kcal/mol

From BC.C=C(C)Br
- CBCC(C)Br: Ea = -3 kcal/mol
- CB/C=C(/C)Br.[H][H]: Ea = 18 kcal/mol
- C=C(Br)CBC.[H][H]: Ea = 26 kcal/mol
- BCC(=C)Br.C: Ea = 31 kcal/mol

From BC.C=C(C)C1CCC1
- CBC(C)(C)C1CCC1: Ea = 1 kcal/mol

From BC.C/C=C\SC
- CBC(C)CSC: Ea = -5 kcal/mol
- BC(SC)C(C)C: Ea = 17 kcal/mol
- B[C@@H](C)[C@H](C)SC: Ea = 20 kcal/mol
- C.[BH2-]=C(C)/C=[S+]/C: Ea = 24 kcal/mol

From BC.C=C(C)C(F)F
- CBCC(C)C(F)F: Ea = -4 kcal/mol
- CBC(C)(C)C(F)F: Ea = -3 kcal/mol
- BC(C)(CC)C(F)F: Ea = 17 kcal/mol
- BCC(C)(C)C(F)F: Ea = 18 kcal/mol
- CB/C=C(\C)C(F)F.[H][H]: Ea = 21 kcal/mol

From C/C=C\Cl.C=P(C)(C)C
- C/C=C(\Cl)P(C)(C)(C)C: Ea = 23 kcal/mol
- C=CC(Cl)P(C)(C)(C)C: Ea = 24 kcal/mol